Computed reactions, easiest found (gas phase, no zero-point energy; ±0.8 kcal/mol)

product, reaction energy, barrier (kcal/mol)

C/C(C(=O)Br)=C(\F)C1C=CC1
C=C/C=C/C(F)=C(/C)C(=O)Br	-15.8	29.3
C=C/C=C\C(F)=C(\C)C(=O)Br	-12.7	33.2
C[C@@H](C(=O)Br)[C@]1(F)[C@@H]2C=C[C@@H]21	+20.2	66.8